Computed reactions, easiest found (electronic energies, gas phase; relative to the pair in contact; products in contact; ±0.6 kcal/mol)

product, barrier, reaction energy (kcal/mol)

Start: CC(=O)OO.O=[N+]=O
CC(=[OH+])OO[N+](=O)[O-]	7.2	-3.0
CC#[O+].O=[N+]([O-])OO	16.4	8.6
COC#[O+].O=[N+]([O-])O	37.7	-38.2